Calculated reaction path (gas phase, electronic energies; ±0.6 kcal/mol)

C#CCNC#CCC → C=C1CN1C#CCC

Reactant (Å):
C -1.04 -2.94 -3.50
C -0.87 -2.07 -2.69
C -0.68 -1.02 -1.69
N 0.36 -1.42 -0.73
C 0.57 -0.53 0.27
C 0.79 0.31 1.11
C 1.05 1.33 2.13
C 0.22 2.59 1.89
H -1.19 -3.71 -4.22
H -0.35 -0.10 -2.17
H -1.63 -0.81 -1.20
H 0.22 -2.37 -0.40
H 2.11 1.58 2.13
H 0.82 0.92 3.11
H 0.44 3.02 0.91
H -0.85 2.36 1.92
H 0.43 3.34 2.65

Transition state (Å), 72.4 kcal/mol above it:
C -0.75 -2.75 -2.61
C -0.85 -1.57 -3.08
C -0.44 -0.42 -2.26
N 0.47 -1.04 -1.23
C 0.57 -0.36 -0.11
C 0.70 0.22 0.96
C 0.86 0.93 2.23
C 0.05 2.22 2.28
H -0.91 -3.79 -2.83
H 0.15 0.33 -2.78
H -1.31 0.05 -1.81
H -0.14 -2.38 -1.55
H 1.92 1.14 2.40
H 0.54 0.26 3.03
H 0.36 2.91 1.50
H -1.01 2.02 2.15
H 0.19 2.72 3.24

Product (Å), at +6.3 kcal/mol:
C -0.52 -2.72 -1.92
C -0.10 -1.49 -2.09
C -0.19 -0.14 -2.62
N 0.84 -0.56 -1.60
C 0.73 -0.11 -0.33
C 0.71 0.30 0.81
C 0.66 0.81 2.18
C -0.21 2.06 2.30
H -1.33 -3.11 -2.52
H 0.22 0.11 -3.58
H -1.00 0.48 -2.25
H -0.06 -3.37 -1.18
H 1.67 1.03 2.52
H 0.27 0.03 2.83
H 0.18 2.86 1.66
H -1.23 1.85 1.98
H -0.23 2.42 3.33

Changing bonds at start, saddle and product (Å; atoms numbered as listed): N4–H12 1.01, 1.51, 2.97; C1–H12 3.40, 1.27, 1.08; C2–N4 2.40, 2.34, 1.41


C/N=C(\CN)OC → CN(C)C(=O)CN ([1,3] shift of a group)

Reactant (Å):
C -0.03 -1.08 -1.02
C 0.16 0.16 -0.20
O -0.41 1.22 -0.83
C -0.36 2.45 -0.12
N 0.71 0.30 0.93
C 1.25 -0.89 1.57
N -1.32 -1.68 -0.69
H 0.08 -0.80 -2.07
H 0.76 -1.79 -0.77
H -0.86 3.17 -0.75
H -0.86 2.36 0.84
H 0.67 2.75 0.06
H 1.43 -0.67 2.62
H 2.20 -1.18 1.12
H 0.56 -1.74 1.51
H -2.06 -1.03 -0.91
H -1.48 -2.50 -1.26

Transition state (Å), 54.5 kcal/mol above it:
C -0.19 -1.17 -1.20
C -0.04 0.16 -0.51
O -0.66 1.17 -0.99
C -0.05 2.37 0.53
N 0.65 0.37 0.56
C 1.33 -0.64 1.33
N -1.48 -1.74 -0.80
H -0.09 -1.00 -2.28
H 0.60 -1.85 -0.89
H -0.26 3.08 -0.24
H -0.89 2.17 1.19
H 0.88 2.55 1.04
H 1.48 -0.26 2.34
H 2.30 -0.89 0.92
H 0.73 -1.55 1.41
H -2.22 -1.11 -1.09
H -1.64 -2.61 -1.29

Product (Å), at -18.3 kcal/mol:
C -0.25 -1.04 -1.36
C -0.17 0.39 -0.85
O -0.57 1.31 -1.56
C 0.50 1.94 0.89
N 0.34 0.59 0.39
C 0.83 -0.48 1.25
N -1.33 -1.76 -0.68
H -0.38 -0.95 -2.44
H 0.69 -1.57 -1.17
H 0.16 2.63 0.13
H -0.09 2.08 1.80
H 1.54 2.13 1.13
H 0.58 -0.23 2.28
H 1.91 -0.58 1.17
H 0.34 -1.41 1.00
H -2.21 -1.28 -0.85
H -1.42 -2.69 -1.08

Bond lengths, start to saddle to product (Å; atoms in order): O3–C4 1.42, 2.03, 2.74; C4–N5 2.62, 2.12, 1.45


C=NC1=C(F)C(O)CC1 → O[C@H]1CCC2=NC[C@@]21F (ring closure (ring of 4))

Reactant (Å):
C -0.16 0.32 -2.96
N 0.66 -0.12 -2.09
C 0.33 0.04 -0.74
C -0.79 -0.35 -0.12
F -1.85 -0.94 -0.71
C -0.73 -0.27 1.37
O -0.51 -1.54 1.97
C 0.51 0.60 1.57
C 1.34 0.50 0.27
H -1.08 0.84 -2.70
H 0.07 0.17 -4.01
H -1.63 0.18 1.79
H -1.24 -2.12 1.73
H 1.06 0.26 2.45
H 0.21 1.63 1.74
H 2.15 -0.23 0.34
H 1.78 1.46 -0.01

Transition state (Å), 49.2 kcal/mol above it:
C -0.61 0.50 -2.35
N 0.73 0.25 -2.12
C 0.68 -0.00 -0.83
C -0.64 -0.39 -0.43
F -1.17 -1.59 -0.85
C -0.76 -0.20 1.07
O -0.62 -1.44 1.75
C 0.48 0.66 1.38
C 1.56 0.27 0.34
H -1.01 1.42 -1.95
H -1.08 0.12 -3.26
H -1.69 0.30 1.38
H -1.13 -2.09 1.28
H 0.79 0.49 2.41
H 0.23 1.71 1.26
H 2.07 -0.64 0.66
H 2.29 1.05 0.17

Product (Å), at +15.6 kcal/mol:
C -0.88 0.41 -1.84
N 0.58 0.79 -1.88
C 0.83 -0.04 -0.92
C -0.57 -0.48 -0.62
F -0.94 -1.80 -0.78
C -0.73 -0.03 0.86
O -0.84 -1.16 1.69
C 0.62 0.66 1.21
C 1.71 0.06 0.28
H -1.50 1.29 -1.66
H -1.23 -0.13 -2.72
H -1.58 0.64 1.00
H -1.33 -1.84 1.22
H 0.82 0.50 2.27
H 0.54 1.73 1.02
H 2.04 -0.91 0.63
H 2.56 0.73 0.15

Bond lengths, start to saddle to product (Å; atoms in order): C1–C4 2.98, 2.12, 1.54